Calculated relative energies of isomers, kcal/mol (gas phase, electronic energies; best shapes found; ±0.6 kcal/mol)

isomer,energy
C=C1OC=CC(=O)S1,0.0
C=C1OCC(=C=O)S1,18.0
CC(=S)OC=C=C=O,28.0